Calculated reactions, lowest barriers found (gas phase, electronic energies; reactants and products apart; from a machine-learned potential)

Reactions of OC1=CCCCS1
1. C=C.C=CC(O)=S; Ea = 46.6 ± 0.5 kcal/mol   reaction energy 30.0 ± 0.5 kcal/mol  (retro-[4+2] cycloaddition)
2. O=C1CCCCS1; Ea = 52.8 ± 0.5 kcal/mol   reaction energy -15.0 ± 0.5 kcal/mol  ([1,3] hydrogen shift)
3. O=C=CCCCS; Ea = 54.7 ± 0.5 kcal/mol   reaction energy 14.1 ± 0.5 kcal/mol
4. C=CCCC(O)=S; Ea = 67.8 ± 0.5 kcal/mol   reaction energy 5.4 ± 0.5 kcal/mol

---

Reactions of BC1=CC(=C)C(P)(ON)C1
1. BC1=CC(C)=C(P)C1.N=O; Ea = 38.5 ± 0.8 kcal/mol   reaction energy 18.9 ± 0.7 kcal/mol
2. BC1=C[C@]2(C)P[C@]2(ON)C1; Ea = 47.1 ± 2.1 kcal/mol   reaction energy -2.2 ± 0.7 kcal/mol
3. BC1=CC(=C)C(=P)C1.NO; Ea = 53.1 ± 0.7 kcal/mol   reaction energy 12.3 ± 0.7 kcal/mol
4. B[C@]12CC(=C)[C@](P)(C1)ON2; Ea = 58.9 ± 2.1 kcal/mol   reaction energy 2.2 ± 0.7 kcal/mol
5. C=C1[C@H]2B[C@H]2C[C@]1(P)ON; Ea = 68.4 ± 0.7 kcal/mol   reaction energy 15.8 ± 0.7 kcal/mol

---

Reactions of C/C=N/C(C=O)=C(\N)S
1. C/C=[NH+]/C(=C/[O-])C(=N)S; Ea = 23.6 ± 0.6 kcal/mol   reaction energy 13.9 ± 0.6 kcal/mol  ([1,4] hydrogen shift)
2. C/C=N/C(C=O)=C(\[NH3+])[S-]; Ea = 35.9 ± 0.6 kcal/mol   reaction energy 14.6 ± 0.6 kcal/mol  ([1,3] hydrogen shift)
3. CC/N=C(/C=O)C(=N)S; Ea = 40.4 ± 0.6 kcal/mol   reaction energy 11.9 ± 0.6 kcal/mol  ([1,5] hydrogen shift)

---

Reactions of CC(N)C#CBr.CN/N=C/CS
1. C/N=N/[C@H](CS)/C(Br)=C/[C@H](C)N; Ea = 25.6 ± 0.9 kcal/mol   reaction energy -43.9 ± 0.8 kcal/mol  (addition)
2. CC(N)/C=C(\Br)N(C)/N=C/CS; Ea = 73.7 ± 1.1 kcal/mol   reaction energy -42.4 ± 0.9 kcal/mol  (addition)

---

Reactions of C1=C2[CH-][NH+]12.CC1(Br)SC1=O
1. CC1(Br)SC2[C-]3C(C1=O)[NH+]32; Ea = -3.0 ± 0.8 kcal/mol   reaction energy -80.5 ± 0.7 kcal/mol
2. C[C@]1(Br)C(=S)OC2=CN[C@@H]21; Ea = -2.2 ± 0.8 kcal/mol   reaction energy -111.2 ± 0.7 kcal/mol

---

Reactions of CC1(CS)NC=CC1=N
1. CC1(C[S-])NC=CC1=[NH2+]; Ea = 26.0 ± 0.6 kcal/mol   reaction energy 10.2 ± 0.6 kcal/mol  ([1,5] hydrogen shift)
2. CC1(CS)N/C1=C/C=N; Ea = 65.2 ± 0.7 kcal/mol   reaction energy 38.5 ± 0.6 kcal/mol  ([1,5] shift of a group)
3. CC(CS)N/C=C\C#N; Ea = 93.6 ± 0.7 kcal/mol   reaction energy 2.5 ± 0.6 kcal/mol
4. CC1(CS)N=CC=C1N; Ea = 100.6 ± 0.7 kcal/mol   reaction energy -3.6 ± 0.6 kcal/mol  ([1,5] hydrogen shift)

---

Reactions of C#CCC(C=C)(CO)N(C)O
1. C#CC/C(C=C)=N/C.C=O.O; Ea = 48.6 ± 0.8 kcal/mol   reaction energy -5.8 ± 0.8 kcal/mol
2. C=CC1(N(C)O)COC(=C)C1; Ea = 61.5 ± 0.8 kcal/mol   reaction energy -26.0 ± 0.8 kcal/mol
3. C=CC1(CO)CC(=C)ON1C; Ea = 63.0 ± 0.8 kcal/mol   reaction energy -29.9 ± 0.8 kcal/mol
4. C#CCC1(N(C)O)CCOC1; Ea = 74.5 ± 0.8 kcal/mol   reaction energy -9.8 ± 0.8 kcal/mol
5. C[C@H]1C=C=C[C@]1(CO)N(C)O; Ea = 84.1 ± 2.1 kcal/mol   reaction energy 32.3 ± 2.1 kcal/mol
6. CN(O)C1(CO)C=C=CC=C1.[H][H]; Ea = 97.5 ± 2.1 kcal/mol   reaction energy 39.9 ± 0.8 kcal/mol  (loss of hydrogen)
7. C#CCC(C=C)N(C)O.C=O; Ea = 98.2 ± 0.8 kcal/mol   reaction energy 19.9 ± 0.8 kcal/mol  (loss of formaldehyde)

---

Reactions of COC1=C=CO[C]1
1. COC1=C=C1C=O; Ea = 30.3 ± 2.0 kcal/mol   reaction energy -35.0 ± 2.0 kcal/mol
2. C#CC(C)=O.[C-]#[O+]; Ea = 72.9 ± 2.0 kcal/mol   reaction energy -92.5 ± 2.1 kcal/mol  (loss of carbon monoxide)

---

Reactions of C=C=C1CCN1CC
1. CC#CCC/N=C\C; Ea = 49.5 ± 0.6 kcal/mol   reaction energy -12.7 ± 0.6 kcal/mol

---

Reactions of N[C@H]1OCN(S)[C@H](O)O1
1. NC(OC=O)OCNS; Ea = 43.7 ± 0.6 kcal/mol   reaction energy -1.3 ± 0.6 kcal/mol
2. [NH2+]=COCN(S)C([O-])O; Ea = 46.0 ± 0.6 kcal/mol   reaction energy 45.2 ± 0.6 kcal/mol  (ring opening)
3. NC(O)OCN(S)C=O; Ea = 52.9 ± 0.6 kcal/mol   reaction energy -7.9 ± 0.6 kcal/mol
4. N=COC(O)N(S)CO; Ea = 59.8 ± 0.6 kcal/mol   reaction energy 5.9 ± 0.6 kcal/mol

---

Reactions of CO/C(F)=C/CCl
1. C=CC(F)(Cl)OC; Ea = 38.0 ± 0.5 kcal/mol   reaction energy -1.7 ± 0.5 kcal/mol  ([1,3] shift of a group)
2. CC(CCl)C(=O)F; Ea = 71.3 ± 2.1 kcal/mol   reaction energy -33.8 ± 0.5 kcal/mol  ([1,3] shift of a group)
3. CF.O=C=CCCl; Ea = 75.8 ± 0.5 kcal/mol   reaction energy 12.7 ± 0.5 kcal/mol  (loss of fluoromethane)

---

Reactions of C/C(O)=C(C)\C(CO)=C(\C)S
1. C=C(O)/C(C)=C(/CO)C(C)S; Ea = 46.1 ± 0.8 kcal/mol   reaction energy 6.8 ± 0.8 kcal/mol  ([1,5] hydrogen shift)
2. CC(=[OH+])/C(C)=C(/CO)C(C)[S-]; Ea = 49.4 ± 0.8 kcal/mol   reaction energy 48.5 ± 2.1 kcal/mol  ([1,2] hydrogen shift)
3. C=O.CC(S)=C=C(C)C(C)O; Ea = 59.1 ± 0.8 kcal/mol   reaction energy 36.8 ± 0.8 kcal/mol  (loss of formaldehyde)
4. C.CC(=S)C(=C=C(C)O)CO; Ea = 75.0 ± 0.8 kcal/mol   reaction energy 28.4 ± 0.8 kcal/mol  (loss of methane)